Calculated barriers (gas phase, no zero-point energy; relative to separate molecules; ±0.8 kcal/mol)

Reactant: C#[N+][O-].c1coc(C2CC2)c1
Product: O/N=C\[C@H]1C[C@@H]1c1ccco1
Barrier: 39.8 kcal/mol

Reactant: C#[N+][O-].c1coc(C2CC2)c1
Product: O/N=C\O/C=C\C=C=C1CC1
Barrier: 71.7 kcal/mol

Reactant: C#[N+][O-].O=C(O)c1ccco1
Product: O=C(O)c1cc(/C=N\O)co1
Barrier: 25.4 kcal/mol

Reactant: C#[N+][O-].O=C(O)c1ccco1
Product: O=C(O/C=N\O)c1ccco1
Barrier: 33.4 kcal/mol

Reactant: C#[N+][O-].Oc1ccco1
Product: O[C@]12C=NO[C@H]1C=CO2
Barrier: 18.6 kcal/mol

Reactant: C#[N+][O-].Oc1ccco1
Product: C=NOC1C=CC(=O)O1
Barrier: 21.9 kcal/mol

Reactant: C#[N+][O-].Oc1ccco1
Product: O/N=C\Oc1ccco1
Barrier: 28.6 kcal/mol

Reactant: C#[N+][O-].Oc1ccco1
Product: O=C=C/C=C\O/C=N\O
Barrier: 28.7 kcal/mol

Reactant: FC(F)(F)Oc1ccco1.c1ccoc1
Product: FC(F)(F)O[C@]12C=C[C@H](O1)[C@@H]1OC=C[C@@H]12
Barrier: 28.8 kcal/mol

Reactant: FC(F)(F)Oc1ccco1.c1ccoc1
Product: FC(F)(F)Oc1cc(C2C=CCO2)co1
Barrier: 56.5 kcal/mol

Reactant: FC(F)(F)Oc1ccco1.c1ccoc1
Product: FC(F)(F)OC1(c2ccoc2)CC=CO1
Barrier: 95.0 kcal/mol

Reactant: FC(F)(F)Oc1ccco1.c1ccoc1
Product: FC(F)(F)Oc1ccco1.[C]1CC=CO1
Barrier: 101.6 kcal/mol